Computed reactions, easiest found (gas phase, electronic energies; products apart; ±0.7 kcal/mol)

Reactant: C/C(=C(\[SiH3])C(C)C)C(N)Cl
Product: C/C(C=N)=C(\[SiH3])C(C)C.Cl
Reaction energy: +13.1 kcal/mol
Barrier: 19.6 kcal/mol

Reactant: C/C(=C(\[SiH3])C(C)C)C(N)Cl
Product: C/C(=C/N)C([SiH3])(Cl)C(C)C
Reaction energy: +0.4 kcal/mol
Barrier: 30.4 kcal/mol

Reactant: C/C(=C(\[SiH3])C(C)C)C(N)Cl
Product: CC(C)/C([SiH3])=C(\Cl)C(C)N
Reaction energy: -2.1 kcal/mol
Barrier: 73.2 kcal/mol